Lowest calculated barriers found (gas phase, electronic energies; relative to separate molecules; closed-shell steps only)

BrC1=CC12CCCO2
* Br[C]/C=C1\CCCO1, energy change 8 ± 1 kcal/mol; barrier 23 ± 1 kcal/mol  (ring opening)
* O=CCCC1=CC1Br, energy change -5 ± 1 kcal/mol; barrier 65 ± 1 kcal/mol
* O=CCCC1=C(Br)C1, energy change 2 ± 1 kcal/mol; barrier 65 ± 1 kcal/mol

* * *

CC1=NOC1O.O/C=C\C(F)=S
* CC1=C(O)ON1C(O)CC(F)=S, energy change 2 ± 1 kcal/mol; barrier 46 ± 1 kcal/mol  (addition)

* * *

CC(=O)N1C2CP21
* CC1=NC2CP2O1, energy change -32 ± 1 kcal/mol; barrier 28 ± 1 kcal/mol  ([1,3] shift of a group)
* C=C/P=N/C(C)=O, energy change -15 ± 1 kcal/mol; barrier 34 ± 1 kcal/mol
* CC(=O)/N=C1/CP1, energy change 2 ± 1 kcal/mol; barrier 45 ± 2 kcal/mol
* C=C/P=N\C(C)=O, energy change -15 ± 1 kcal/mol; barrier 47 ± 2 kcal/mol
* C/C(O)=N/C1C=P1, energy change 9 ± 1 kcal/mol; barrier 48 ± 1 kcal/mol